Calculated reactions, lowest barriers found (gas phase, electronic energies; reactants and products apart)

Reactions of C#[N+][O-].CS(=O)CC(=O)F
* CS(=O)CC1(F)OC=NO1, ΔE = -30.2 ± 0.7 kcal/mol, activation energy 18.3 ± 0.7 kcal/mol  ([3+2] cycloaddition)
* C[S+](CC(=O)F)O/N=C\[O-], ΔE = -12.1 ± 0.7 kcal/mol, activation energy 20.1 ± 0.7 kcal/mol
* CS(=O)C=C=O.O/N=C\F, ΔE = 6.5 ± 0.7 kcal/mol, activation energy 50.4 ± 0.8 kcal/mol
* C#N.O=C(F)CS(=O)CO, ΔE = -47.2 ± 0.7 kcal/mol, activation energy 65.4 ± 0.9 kcal/mol

* * *

Reactions of C#[N+][O-].O=C(F)CCc1ccccc1
* FC1(CCc2ccccc2)OC=NO1, ΔE = -31.2 ± 1.0 kcal/mol, activation energy 19.4 ± 1.0 kcal/mol  ([3+2] cycloaddition)

* * *

Reactions of C#[N+][O-].O=C(F)CB(O)O
* OB(O)CC1(F)OC=NO1, ΔE = -29.7 ± 0.7 kcal/mol, activation energy 23.2 ± 0.7 kcal/mol  ([3+2] cycloaddition)

* * *

Reactions of C#[N+][O-].Cc1ccc(CC(=O)F)cc1
* CC1=C[C@H]2C=[N+]([O-])[C@@H]1C=C2CC(=O)F, ΔE = 6.9 ± 1.0 kcal/mol, activation energy 38.8 ± 2.2 kcal/mol  ([4+2] cycloaddition)